Lowest calculated barriers found (gas phase, electronic energies; products apart; closed-shell steps only)

product, reaction energy, barrier (kcal/mol)

Reactions of CN[C@@]12CO[C@@H](C)N1OCO2
CNC1(OCO)COC(C)=N1	-43.2 ± 0.8	60.9 ± 0.8

Reactions of C=C1C(=O)ON=C(Cl)N1N
C=C1C(=O)NN1/C(Cl)=N\O	21.3 ± 0.7	61.0 ± 0.7
C=C1C(=O)ONC2(Cl)NN12	22.2 ± 0.7	75.3 ± 0.8
C=C=C(O)O/N=C(/Cl)N=N	59.2 ± 0.7	80.2 ± 0.7
NN1C(=C=O)CC1(Cl)N=O	55.0 ± 0.7	91.0 ± 0.7  ([3,3] sigmatropic shift)

Reactions of CCN(C)P1C(=S)CC1C
CC[NH+](C)P1C([S-])=CC1C	14.2 ± 0.7	35.4 ± 0.7  ([1,4] hydrogen shift)
C=NCC.CC1CC(S)=P1	21.8 ± 0.7	40.2 ± 0.7

Reactions of CC(N)(N)/C=C(\F)CN
CC(=N)/C=C(\F)CN.N	9.0 ± 0.6	56.2 ± 0.6  (loss of ammonia)
CC(N)([NH3+])/[C-]=C(\F)CN	59.1 ± 0.6	64.9 ± 0.6  ([1,3] hydrogen shift)
C=C(F)CN.CC(=N)N	7.5 ± 0.6	67.1 ± 0.7
CC(N)(N)C=C=CN.F	22.2 ± 0.6	69.7 ± 0.7  (loss of hydrogen fluoride)
C/C(N)=C\C(F)=C/N.N	9.7 ± 0.6	69.8 ± 0.6  (loss of ammonia)
C[C@@H]1C(N)(N)[C@@]1(F)CN	8.0 ± 0.6	71.6 ± 0.7
C=C(N)/C=C(\F)CN.N	11.3 ± 0.6	72.1 ± 0.6  (loss of ammonia)

Reactions of FC1=NOCc2c1c[nH]c2F
FC1=NCC2=C1CON=C2F	6.8 ± 0.8	47.1 ± 0.8  ([1,5] hydrogen shift)
FC1=NOCC2=C1C=NC2F	16.6 ± 0.8	53.4 ± 0.8  ([1,5] hydrogen shift)
FC1=NOC=C2[C-](F)[NH+]=CC21	49.7 ± 0.8	109.5 ± 2.1  (hydrogen shift)

Reactions of CCCC[C@@H](C)[C@H](C=N)CC
C/C=C/CCC.CC/C=C/N	23.3 ± 0.8	60.3 ± 0.8

Reactions of COB1C(=C=NO)OC1N
COB(C=N)C(O)=C=NO	-8.9 ± 0.7	35.1 ± 0.7
COB1/C(=C\N=O)OC1N	-10.3 ± 0.7	49.1 ± 0.7  ([1,3] hydrogen shift)
COBC(=C=NO)OC=N	-5.2 ± 0.7	74.2 ± 0.7

Reactions of CCON/N=C(\OO)C(O)=S
CCO/N=N/C(=O)C(O)=S.O	-64.1 ± 0.8	11.0 ± 0.9  (loss of water)
CCON/N=C(\OO)C(=O)S	-2.4 ± 0.8	38.8 ± 0.8  ([1,3] hydrogen shift)
CC=O.N=NC(OO)C(O)=S	-13.0 ± 0.8	39.5 ± 0.8  (loss of acetaldehyde)
CCO/N=N/C(OO)=C(\O)S	0.9 ± 0.8	65.3 ± 0.8  ([1,5] hydrogen shift)